Calculated reactions, lowest barriers found (gas phase, electronic energies; reactants and products apart; closed-shell steps only)

[C-]#[N+]CC(C)C
1. CC(C)CC#N; activation energy 1.72 ± 0.02 eV, reaction energy -0.99 ± 0.02 eV  ([1,2] shift of a group)
2. CC(C)C1C=N1; activation energy 2.79 ± 0.02 eV, reaction energy 0.98 ± 0.02 eV
3. CC1CC=NC1; activation energy 2.82 ± 0.02 eV, reaction energy -0.62 ± 0.02 eV
4. [C-]#[N+]C(C)(C)C; activation energy 3.27 ± 0.02 eV, reaction energy -0.16 ± 0.02 eV
5. C#[N+][CH2-].C=CC; activation energy 3.29 ± 0.02 eV, reaction energy 3.12 ± 0.02 eV  (loss of propene)
6. [C-]#[N+]C(C)CC; activation energy 3.69 ± 0.02 eV, reaction energy -0.05 ± 0.02 eV
7. C=CC.CC#N; activation energy 4.50 ± 0.09 eV, reaction energy 0.08 ± 0.02 eV  (loss of propene)

O=C(O)CCC(Cl)C1CC1
1. Cl.O=C(O)C/C=C\C1CC1; activation energy 2.51 ± 0.03 eV, reaction energy 0.97 ± 0.03 eV  (loss of hydrogen chloride)
2. Cl.O=C(O)CCC=C1CC1; activation energy 2.80 ± 0.03 eV, reaction energy 1.32 ± 0.03 eV  (loss of hydrogen chloride)
3. O=C(O)CC/C=C/CCCl; activation energy 2.90 ± 0.03 eV, reaction energy -0.20 ± 0.03 eV
4. C=C(C)C(Cl)CCC(=O)O; activation energy 3.28 ± 0.09 eV, reaction energy -0.35 ± 0.03 eV
5. CCC(Cl)C1CC1.O=C=O; activation energy 3.30 ± 0.03 eV, reaction energy -0.20 ± 0.03 eV  (loss of carbon dioxide)
6. O=C1CCC(Cl)CCCO1; activation energy 3.36 ± 0.03 eV, reaction energy -0.27 ± 0.03 eV
7. O.O=C=CCC(Cl)C1CC1; activation energy 3.45 ± 0.03 eV, reaction energy 1.67 ± 0.03 eV  (loss of water)
8. O=C(O)[C@H]1CCC[C@H](Cl)C1; activation energy 3.97 ± 0.03 eV, reaction energy -1.17 ± 0.03 eV

S[C@]12CC[C@H]1O2
1. OC1CCC1=S; activation energy 1.51 ± 0.02 eV, reaction energy -0.86 ± 0.02 eV
2. O=CC1(S)CC1; activation energy 1.69 ± 0.02 eV, reaction energy -1.05 ± 0.02 eV
3. O=C1CCC1S; activation energy 2.00 ± 0.09 eV, reaction energy -1.27 ± 0.02 eV
4. S=C1CCCO1; activation energy 2.26 ± 0.02 eV, reaction energy -1.87 ± 0.02 eV
5. OC1CC=C1S; activation energy 2.48 ± 0.02 eV, reaction energy -0.56 ± 0.02 eV
6. OC1(S)C=CC1; activation energy 2.83 ± 0.02 eV, reaction energy -0.51 ± 0.02 eV

C=NC1CS1.NOC1(Cl)CS1
1. C=NC1C[S+]1CC([S-])(Cl)ON; activation energy 1.79 ± 0.03 eV, reaction energy 0.51 ± 0.03 eV

CC(=O)O.NC(=O)CCCl
1. CC(=O)OC(N)(O)CCCl; activation energy 0.49 ± 0.03 eV, reaction energy 0.16 ± 0.03 eV  (addition)
2. CC(O)(O)OC(=N)CCCl; activation energy 0.93 ± 0.03 eV, reaction energy 0.48 ± 0.03 eV  (addition)
3. CC(O)(O)O/C(N)=C\CCl; activation energy 1.86 ± 0.03 eV, reaction energy 1.08 ± 0.03 eV  (addition)
4. CC(O)(O)O/C(N)=C/CCl; activation energy 1.89 ± 0.03 eV, reaction energy 1.08 ± 0.03 eV  (addition)
5. C=C(O)OC(N)(O)CCCl; activation energy 1.97 ± 0.03 eV, reaction energy 1.41 ± 0.03 eV  (addition)

CCC(=O)C(C)N(O)CC
1. CCN1O[C@](O)(CC)[C@H]1C; activation energy 2.10 ± 0.03 eV, reaction energy 0.38 ± 0.03 eV

C=NC(C)=C=NC(=C)O
1. C=C=O.C=NC(C)C#N; activation energy 1.32 ± 0.03 eV, reaction energy -0.50 ± 0.03 eV  (loss of ketene)
2. CC1=NCCC2(O)N=C12; activation energy 1.64 ± 0.03 eV, reaction energy -0.02 ± 0.03 eV
3. C=C(O)C/N=C(/C)C#N; activation energy 2.02 ± 0.03 eV, reaction energy -1.40 ± 0.03 eV  ([1,5] shift of a group)

COC1C=NCC1
1. C1=CNCC1.C=O; activation energy 2.44 ± 0.02 eV, reaction energy 0.68 ± 0.02 eV  (loss of formaldehyde)
2. C1=CCN=C1.CO; activation energy 2.92 ± 0.02 eV, reaction energy 0.46 ± 0.02 eV  (loss of methanol)
3. C1=CN=CC1.CO; activation energy 3.10 ± 0.02 eV, reaction energy 0.54 ± 0.02 eV  (loss of methanol)
4. COC12CCN1C2; activation energy 3.30 ± 0.09 eV, reaction energy 1.45 ± 0.02 eV

C=C=CC.CCOC1SS1
1. C=CC(C)C1(OCC)SS1; activation energy 3.82 ± 0.03 eV, reaction energy -1.77 ± 0.03 eV  (addition)

C=C(C)C(Cl)Cc1ccc(C)cc1
1. C=C1C=CC(C)=CC1C/C(C)=C/Cl; activation energy 2.15 ± 0.04 eV, reaction energy 1.31 ± 0.04 eV  ([3,3] sigmatropic shift)

CC(=O)CCCl.[SiH4]
1. CC(CCCl)O[SiH3]; activation energy 1.63 ± 0.02 eV, reaction energy -1.67 ± 0.02 eV  (addition)
2. O=C(C[SiH3])CCCl.[H][H]; activation energy 3.44 ± 0.02 eV, reaction energy 0.24 ± 0.02 eV

C#CC[C@H](Cl)[C@@H]1CO1
1. C#CC/C(Cl)=C\CO; activation energy 2.90 ± 0.02 eV, reaction energy -0.38 ± 0.02 eV
2. C#CC/C=C1\CO1.Cl; activation energy 3.20 ± 0.02 eV, reaction energy 1.11 ± 0.02 eV  (loss of hydrogen chloride)